Isomers, calculated energies in kcal/mol (gas phase, electronic energies; best shapes found; ±0.6 kcal/mol)

C=N/C(C)=C/C=O < C=NC1C=COC1 < C=N[C@H]1C[C@H]1C=O < C1O[C@H]2CN3[C@H]2[C@H]13 < C=COC[C]N=C < C=N[C-]1C=C[OH+]C1
0.0, 7.3, 11.1, 28.8, 48.5, 80.2

---

CCC1=CC(C)CPO1 < CCC(=O)[C@H]1PC[C@@H]1C < CC/C(O)=C1\PCC1C < CC/C(O)=C/C(C)C=P
0.0, 11.6, 23.7, 29.5

---

CC1(C)C=CNC1=O < CC1(C)CC=NC1=O < CC1(C)C=CN=C1O < C=C(C)CCN=C=O < [C-]#[N+]C(=O)C(C)(C)C < C=C(C)C/C=N\C=O
0.0, 5.6, 12.6, 13.9, 28.3, 32.0

---

Cc1c(S)sn(O)c1=O < CC1C(=O)N(O)SC1=S < CC(=C=S)C(=O)N(O)S < CC1C(=O)N([O-])[S+]=C1S
0.0, 1.3, 23.7, 40.2

---

CSN1C(=O)NCC1C < CSN1C(O)=NCC1C < CSNC(C)CN=C=O < C=NC(=O)N(CC)SC < CSN(C=O)C(C)C=N < C=CCN/C(O)=N/SC
0.0, 16.6, 17.0, 25.4, 26.8, 29.7